Computed reactions, easiest found (gas phase, electronic energies; products apart; machine-learned potential)

# BC(=O)C(Cl)(C#CC)CN

| product | reaction energy (kJ/mol) | barrier (kJ/mol) | kind |
|---|---|---|---|
| B/C(O)=C(/Cl)C#CC.C=N | +91 ± 3 | 165 ± 3 |  |
| C/C=C1\BC(=O)C1(Cl)CN | -64 ± 3 | 200 ± 9 |  |